CC(=O)OCS(C)=O with 5 partners: lowest calculated barriers found (gas phase, no zero-point energy; relative to separate molecules; products apart, ions in contact; machine-learned potential, ±3 kJ/mol)

| partner | products | barrier (kJ/mol) | reaction energy (kJ/mol) |
|---|---|---|---|
| hydrogen bromide | CC(=O)OC[S+](C)O.[Br-] | -11 | -22 |
| vinyl alcohol | CS(=O)COC(C)(O)CC=O | 104 | -50 |
| methylamine | CNC(C)(O)OCS(C)=O | 150 | -17 |
| ethanol | CCOC(C)=O.CS(=O)CO | 152 | -28 |
| hydrogen cyanide | CC(=O)O[CH-][S+](C)OC=N | 213 | +57 |